Calculated reactions and barriers (gas phase, electronic energies; products apart)

Cc1c[nH][nH:1]c1=[S:2]>>Cc1c[nH][n:1]c1[SH:2]
broken N1–H3; formed S2–H3
ΔE = -8.3 ± 0.5 kcal/mol; barrier 32.9 ± 0.5 kcal/mol

Cc1c(=S)[nH][nH:2][cH:1]1>>CC1=C([S-])[NH+]=[N:2][CH2:1]1
broken N2–H3; formed C1–H3
ΔE = 30.2 ± 0.5 kcal/mol; barrier 46.9 ± 0.5 kcal/mol

Cc1c[nH:1][nH:2]c1=[S:3]>>C/C(C=[NH:1])=C1/[NH:2][S:3]1
broken N1–N2; formed N2–S3
ΔE = 33.9 ± 0.5 kcal/mol; barrier 48.8 ± 0.5 kcal/mol

C[c:1]1c[nH:2][nH:3]c1=[S:4]>>C[C:1]1(C=[NH:2])C(=[NH:3])[S:4]1
broken N2–N3; formed C1–S4
ΔE = 13.2 ± 0.5 kcal/mol; barrier 63.1 ± 2.2 kcal/mol

Cc1c[nH:1][nH]c1=[S:2]>>Cc1c[n:1][nH]c1[SH:2]
broken N1–H3; formed S2–H3
ΔE = -8.4 ± 0.5 kcal/mol; barrier 81.1 ± 0.5 kcal/mol


CN1C[C@@H](P)CN[C@:1]1([OH:2])[SH:3]>>CN1CC(P)CN[C:1]1=[O:2].[SH2:3]
broken C1–S3, O2–H4; formed S3–H4
ΔE = -14.3 ± 0.7 kcal/mol; barrier 7.8 ± 0.7 kcal/mol

C[N:1]1C[C@@H](P)CN[C@:2]1(O)[SH:3]>>C[NH:1]CC(P)CN[C:2](O)=[S:3]
broken N1–C2, S3–H4; formed N1–H4
ΔE = -7.7 ± 0.7 kcal/mol; barrier 28.1 ± 0.7 kcal/mol

CN1C[C@@H](P)C[NH:1][C@]1(O)[SH:2]>>CN1C[C@@H](P)C[NH2+:1][C@]1(O)[S-:2]
broken S2–H3; formed N1–H3
ΔE = 10.1 ± 0.7 kcal/mol; barrier 29.2 ± 0.7 kcal/mol

CN1C[C@@H](P)CN[C@:1]1([OH:2])[SH:3]>>CN1CC(P)CN[C:1]1=[S:3].[OH2:2]
broken C1–O2, S3–H4; formed O2–H4
ΔE = -11.1 ± 0.7 kcal/mol; barrier 29.9 ± 0.8 kcal/mol

CN1C[C@@H](P)C[NH:1][C@@:2]1(S)[OH:3]>>CN(CC(P)C[NH2:1])[C:2](S)=[O:3]
broken N1–C2, O3–H4; formed N1–H4
ΔE = -11.0 ± 0.7 kcal/mol; barrier 39.3 ± 0.7 kcal/mol

CN1C[C@@H](P)C[NH:1][C@@:2]1(S)[OH:3]>>CN1CC(P)C[N:1]=[C:2]1S.[OH2:3]
broken N1–H4, C2–O3; formed O3–H4
ΔE = 3.9 ± 0.7 kcal/mol; barrier 39.4 ± 0.7 kcal/mol